Computed reactions and their energies (electronic energies, gas phase; products apart; closed-shell steps only)

Start: C=C(N)C(N)S
- C[C@@]1(N)S[C@@H]1N: energy change -4.4 ± 0.4 kcal/mol
- C=C(N)C([NH3+])[S-]: energy change 15.4 ± 0.4 kcal/mol  ([1,3] hydrogen shift)
- C=C(N)C=N.S: energy change 14.3 ± 0.4 kcal/mol  (loss of hydrogen sulfide)
- CC(=N)C=N.S: energy change 10.5 ± 0.4 kcal/mol  (loss of hydrogen sulfide)
- C[C@@]1(N)N[C@@H]1S: energy change 10.9 ± 0.4 kcal/mol
- CC(=N)C(N)S: energy change -4.6 ± 0.4 kcal/mol  ([1,3] hydrogen shift)
- C=C(N)C(N)=S.[H][H]: energy change 12.6 ± 0.4 kcal/mol  (loss of hydrogen)

Start: C=CC=C=C(N)O
- CC1C=C1C(N)=O: energy change -5.7 ± 0.5 kcal/mol
- N/C(O)=C1/C=CC1: energy change -5.0 ± 0.5 kcal/mol  (ring closure (ring of 4))
- C=CC=C=C=O.N: energy change 11.9 ± 0.5 kcal/mol  (loss of ammonia)
- C=C/C=C\C(=N)O: energy change -28.4 ± 0.5 kcal/mol  ([1,3] hydrogen shift)
- OC1=[C-]C=CC[NH2+]1: energy change 37.1 ± 0.5 kcal/mol  (ring closure (ring of 6))
- C=CC=C=C=N.O: energy change 18.5 ± 0.5 kcal/mol  (loss of water)

Start: C[C+](C)Cl
- CC[CH+]Cl: energy change 14.4 ± 0.3 kcal/mol
- CC1C[Cl+]1: energy change 9.4 ± 0.3 kcal/mol

Start: c1ncc(C2CO2)s1
- O=CCc1cncs1: energy change -22.4 ± 0.6 kcal/mol
- CC(=O)c1cncs1: energy change -32.1 ± 0.6 kcal/mol
- O=C/C=C1\CN=CS1: energy change -11.7 ± 0.6 kcal/mol
- C1=NC2OCC=C1S2: energy change 45.2 ± 0.6 kcal/mol  ([1,5] shift of a group)

Start: CO/C(C)=C/C(C)C
- C.C=C(/C=C/C)OC: energy change 17.0 ± 0.3 kcal/mol  (loss of methane)
- C=C=CC(C)C.CO: energy change 33.5 ± 0.3 kcal/mol  (loss of methanol)
- CC(C)[C@@H]1CO[C@H]1C: energy change 1.9 ± 0.3 kcal/mol
- C/C=C\C(C)C.C=O: energy change 15.8 ± 0.3 kcal/mol  (loss of formaldehyde)

Start: CC1=COC[SiH]1S
- C[C@@H]1C=[O+]C[Si@H]1[S-]: energy change 19.9 ± 0.5 kcal/mol  ([1,3] hydrogen shift)
- CO/C=C(/C)[SiH]=S: energy change 16.2 ± 0.5 kcal/mol
- C[C@@]1(C=O)C[Si@@H]1S: energy change 13.7 ± 0.5 kcal/mol  ([1,3] shift of a group)
- C/C(C=O)=[Si](/C)S: energy change 8.1 ± 0.5 kcal/mol